Calculated reactions (gas phase, no zero-point energy; relative to separate molecules; machine-learned potential)

# N[C@]12OC[C@@]1(Cl)O2

| product | barrier (kJ/mol) | kind |
|---|---|---|
| NC1(Cl)OCC1=O | 20 ± 2 |  |
| NC(=O)C1(Cl)CO1 | 143 ± 2 |  |

# O=C(F)ON1NN1S

| product | barrier (kJ/mol) | kind |
|---|---|---|
| O=C(F)ON/N=N/S | 133 ± 3 |  |
| N=NN(S)OC(=O)F | 137 ± 3 |  |
| N1N2SN12.O=C(O)F | 161 ± 2 |  |
| O=C(F)ONNN=S | 166 ± 2 |  |
| NN(N=S)OC(=O)F | 170 ± 2 |  |
| O=NNN(S)C(=O)F | 178 ± 2 |  |

# NBC(O)O.S=C1SCS1

| product | barrier (kJ/mol) | kind |
|---|---|---|
| OC(O)[BH-]1[NH2+]C(=S)SCS1 | 131 ± 3 |  |
| NB(SCSC=S)C(O)O | 164 ± 3 |  |
| NBC(O)OC(=S)SCS | 207 ± 3 |  |
| NBC(O)OSCSC=S | 310 ± 9 |  |